Loss of methylamine, calculated (gas phase, no zero-point energy; products apart; closed-shell steps only; ±3 kJ/mol)

(barrier, reaction energy; kJ/mol)
- CC/C(=C\Cl)C(C)(C)NC → C=C(C)/C(=C/Cl)CC.CN: 295, +65
- CNC(O)(NC)C(=O)C(N)Cl → C/N=C(/O)C(=O)C(N)Cl.CN: 220, +63
- CC[C@@H]1CNC[C@@]1(F)NC → CCC1=C(F)CNC1.CN: 324, +118
- CNC1(C)CSCO1 → CC1=CSCO1.CN: 279, +95
- CNNC(C)(COC)NC → C=C(COC)NNC.CN: 311, +76
- CNC1CNCO1 → C1=COCN1.CN: 294, +103
- CNC(O)(NC)C(=O)C(N)Cl → CN.CNC(=O)C(=O)C(N)Cl: 160, -12
- NC[C@@]1(N)S[C@@H]1F → CN.N=C1SC1F: 471, +141
- C/C=C(/C)C(N)(O)NC → C/C=C(/C)C(N)=O.CN: 155, -13
- C/C(O)=N\CCN → C=NC(=C)O.CN: 352, +153
- C#CC(C)(O)NC → C#CC(C)=O.CN: 161, +46
- CNOC(O)NC → CN.CNOC=O: 156, +17